Computed reactions, easiest found (gas phase, electronic energies; products apart, ions in contact; from a machine-learned potential)

**CC(S)(S)C(C)(Br)N=O**

| product | barrier (kJ/mol) | reaction energy (kJ/mol) |
|---|---|---|
| C[C@]([S-])(S)[C@@](C)(Br)[NH+]=O | 90 ± 3 | 37 ± 3 |
| C/C(Br)=N\O.CC(=S)S | 151 ± 3 | -14 ± 3 |
| CC(=S)C(C)(Br)N=O.S | 163 ± 3 | 65 ± 3 |
| C/C(Br)=N\O.C=C(S)S | 175 ± 3 | 28 ± 3 |

**C=CCC(C)(Br)NC**

| product | barrier (kJ/mol) | reaction energy (kJ/mol) |
|---|---|---|
| C=CC/C(C)=[NH+]\C.[Br-] | 71 ± 3 | 16 ± 3 |
| C=C(Br)NC.C=CC | 283 ± 2 | 119 ± 2 |

**C=C=C1CCCC1(C)SC**

| product | barrier (kJ/mol) | reaction energy (kJ/mol) |
|---|---|---|
| C=CC1=C(C)CCC1.C=S | 162 ± 3 | 47 ± 3 |
| C=CC/C(C=C)=C(/C)SC | 342 ± 9 | 27 ± 3 |

**CC=C=C1CCCC1O**

| product | barrier (kJ/mol) | reaction energy (kJ/mol) |
|---|---|---|
| CCC#CCCCC=O | 168 ± 2 | 29 ± 2 |
| C=CCC(/C=C\C)=C/O | 320 ± 8 | 12 ± 2 |
| CC=C=CCCCC=O | 329 ± 2 | 36 ± 2 |
| C/C=C/[C@]12C[C@H]1C[C@H]2O | 342 ± 9 | 60 ± 2 |
| C=CC(O)C(=C)/C=C/C | 346 ± 8 | 23 ± 2 |
| CC=C=C(C=O)CCC | 368 ± 2 | 8 ± 2 |
| C[C@H]1C=C2CCC[C@@H]2O1 | 378 ± 2 | -68 ± 2 |